[1,3] shift of a group: 10 computed examples (gas phase, no zero-point energy; closed-shell steps only)

(barrier, reaction energy; eV)
- N#CSC#CSC=O → N#CSC#COC=S: 2.10 ± 0.02, 0.98 ± 0.02
- C=C=C(C=C)OCF → C=CC(=O)C(=C)CF: 2.99 ± 0.02, -1.26 ± 0.02
- C=C1SCOC1(C)O → CC1=C(CO)SCO1: 2.90 ± 0.03, 0.30 ± 0.02
- O=C(Br)N1C[SiH2]1 → BrC1=NC[SiH2]O1: 1.25 ± 0.02, -1.06 ± 0.02
- CSSC(C)(O)C(F)=C=O → CSS/C(C)=C(\F)C(=O)O: 1.45 ± 0.03, -1.47 ± 0.03
- CSSC(C)(O)C(F)=C=O → CSSC(=O)/C(F)=C(/C)O: 1.34 ± 0.03, -1.40 ± 0.03
- NC1(S)C(F)=C1Br → NC1=C(Br)C1(F)S: 1.46 ± 0.02, -0.66 ± 0.02
- CC(F)SC#N → CC(F)N=C=S: 2.62 ± 0.02, -0.32 ± 0.02
- O=C1OCC1(F)C#CCl → O=C1OCC1=C=C(F)Cl: 2.94 ± 0.03, -0.19 ± 0.03
- N#COC1=C(CO)NC(F)S1 → O=C=NC1=C(CO)NC(F)S1: 2.53 ± 0.10, -1.52 ± 0.03